Substituent effects on [R]C1=CC1 with cyanide (addition), calculated (electronic energies, gas phase; relative to the pair in contact; lowest routes found; ±0.02 eV)

R = dimethylphosphino: CP(C)C1=CC1.[C-]#N → CP(C)[C-]1CC1C#N

| R | barrier (eV) | reaction energy (eV) |
|---|---|---|
| 4-chlorophenyl | 0.56 | -0.73 |
| trifluoromethoxy | 0.58 | -1.10 |
| difluoromethyl | 0.43 | -0.92 |
| dimethylphosphino | 0.57 | -0.63 |
| oxiranyl | 0.60 | -0.52 |